Easiest reactions found, calculated (electronic energies, gas phase; reactants and products apart; closed-shell steps only; machine-learned potential)

reaction, barrier, reaction energy (kJ/mol)
C#CC(=N)C(C)C(=O)Cl>>C#CC(=N)C(C)=C=O.Cl,191 ± 3,92 ± 3
C#CC(=N)C(C)C(=O)Cl>>C#C/C(N)=C(\C)C(=O)Cl,232 ± 3,-37 ± 3
C#CC(=N)C(C)C(=O)Cl>>C=C=C=N.C=CC(=O)Cl,252 ± 3,142 ± 3
C#CC(=N)C(C)C(=O)Cl>>C=C1C(=N)C1(C)C(=O)Cl,357 ± 3,66 ± 3
C#CC(=N)C(C)C(=O)Cl>>C#C[C@@]1(N)C[C@H]1C(=O)Cl,372 ± 9,45 ± 3
C#CC(=N)C(C)C(=O)Cl>>C=C1N=C1C(C)C(=O)Cl,378 ± 3,69 ± 3
C#CC(=N)C(C)C(=O)Cl>>C#CC#N.CCC(=O)Cl,420 ± 3,31 ± 3
FC1CC=C(CS)C1>>F[C@@H]1CC[C@@]2(CS2)C1,231 ± 2,2 ± 2
FC1CC=C(CS)C1>>F[C@@H]1CC[C@]2(CS2)C1,231 ± 2,-3 ± 2
FC1CC=C(CS)C1>>F.SCC1=CCC=C1,246 ± 2,45 ± 2
FC1CC=C(CS)C1>>F.SCC1=CC=CC1,248 ± 2,45 ± 2
FC1CC=C(CS)C1>>C=C1C=CC(F)C1.S,290 ± 3,79 ± 2
CC1=C(Cl)NCOC1=S>>C=N/C(Cl)=C(/C)C(=O)S,177 ± 3,47 ± 3
CC1=C(Cl)NCOC1=S>>C=O.CC(=C=S)C(=N)Cl,225 ± 3,157 ± 3
CC1=C(Cl)NCOC1=S>>CC1=C=NCOC1=S.Cl,295 ± 3,295 ± 3
CC1=C(Cl)NCOC1=S>>C[C@@]12C(=S)OCN1[C@@H]2Cl,320 ± 3,75 ± 3
C[C@@H]1CC=C[C@@](C)(O)C1=S>>C.CC1C=CC=C(O)C1=S,226 ± 9,16 ± 3
C[C@@H]1CC=C[C@@](C)(O)C1=S>>C=CCC(C)C(=S)C(C)=O,349 ± 3,44 ± 3
C[C@@H]1CC=C[C@@](C)(O)C1=S>>CC(=O)/C=C\CC(C)C=S,380 ± 3,41 ± 3
C[C@@H]1CC=C[C@@](C)(O)C1=S>>CCC/C=C\C1(C)OC1=S,384 ± 3,115 ± 3
C=CSC(N)=S.C[SiH2]C(O)S>>C=CS[C@@H](N)S[Si@H](C)[C@H](O)S,170 ± 3,-103 ± 3
C=CSC(N)=S.C[SiH2]C(O)S>>C[SiH2][C@@H](S)O[C@H](C)SC(N)=S,205 ± 3,-81 ± 3
C=CSC(N)=S.C[SiH2]C(O)S>>C=CSC(=S)N[Si@@H](C)[C@@H](O)S.[H][H],212 ± 3,-43 ± 3
C#CC1(O)CC1=O>>C#CC(=O)C(=C)O,33 ± 1,-143 ± 1
C#CC1(O)CC1=O>>C#CC(=C)O.[C-]#[O+],115 ± 8,-114 ± 1